Calculated relative energies of isomers, kcal/mol (gas phase, no zero-point energy; best shapes found)

isomer,energy
CNOC(=N)OCCC(C)=O,0.0
C=C1CCOC(N)(ONC)O1,7.3 ± 0.8
C=C=CCOC(N)(O)ONC,32.7 ± 0.8

isomer,energy
O=C=C=C1CCO1,0.0
O=C=CC1=CCO1,1.1 ± 0.3
O=C=C=C=CCO,9.2 ± 0.3
OC#CC1=CCO1,33.7 ± 0.3